Computed reactions and their energies (electronic energies, gas phase; machine-learned potential, ±0.02 eV)

Start: CCCC1SCS1

| product | reaction energy (eV) |
|---|---|
| [CH2-][S+]1SC1CCC | 1.32 |